Computed reactions, easiest found (gas phase, electronic energies; relative to separate molecules; ±0.6 kcal/mol)

Start: CC(=N)CC#N.CNC

| product | reaction energy (kcal/mol) | barrier (kcal/mol) | kind |
|---|---|---|---|
| CN(C)C(C)(N)CC#N | -16 | 38 | addition |
| CC(=N)CC(=N)N(C)C | -14 | 51 | addition |
| CNCC(=N)CC(C)=N | -10 | 93 | addition |